Calculated barriers for different R in [R]C#C with vinyl alcohol (addition) (electronic energies, gas phase; relative to separate molecules; lowest routes found; machine-learned potential)

R = trifluoromethoxy: C#COC(F)(F)F.C=CO → O=CC/C=C/OC(F)(F)F

barrier, reaction energy (kcal/mol)
mercapto: 23.8 ± 0.4, -45.9 ± 0.4
dimethylphosphino: 24.5 ± 0.6, -41.2 ± 0.6
silyl: 24.8 ± 0.4, -37.6 ± 0.4
trifluoromethoxy: 25.5 ± 0.7, -58.5 ± 0.7
H: 26.7 ± 0.2, -45.7 ± 0.2
cyclobutyl: 28.5 ± 0.4, -43.8 ± 0.4
4-chlorophenyl: 28.7 ± 0.8, -44.6 ± 0.8